Calculated reaction path (gas phase, no zero-point energy; from a machine-learned potential, ±0.6 kcal/mol)

CCC1NNCC[SiH2]1 → C1C[SiH2]N1.CCC=N

Reactant (Å):
C -1.1 0.2 2.8
C -0.5 0.9 1.6
C -0.8 0.2 0.2
N -0.5 1.1 -0.9
N -0.4 0.4 -2.1
C 1.0 0.0 -2.3
C 1.6 -0.9 -1.2
Si 0.1 -1.4 -0.1
H -0.9 0.7 3.7
H -0.8 -0.8 2.8
H -2.2 0.2 2.7
H -0.9 1.9 1.5
H 0.6 1.0 1.7
H -1.9 0.0 0.2
H 0.3 1.6 -0.7
H -0.7 0.9 -2.8
H 1.7 0.9 -2.4
H 1.1 -0.5 -3.3
H 2.1 -1.7 -1.5
H 2.2 -0.3 -0.5
H 0.7 -1.9 1.2
H -0.7 -2.5 -0.7

Transition state (Å), 56.9 kcal/mol above it:
C -1.0 0.2 2.8
C -0.4 0.8 1.6
C -1.2 0.5 0.4
N -1.1 1.3 -0.7
N -0.2 0.0 -2.0
C 1.2 -0.1 -2.4
C 1.7 -0.6 -1.0
Si -0.0 -1.2 -0.6
H -0.4 0.4 3.7
H -1.0 -0.9 2.7
H -2.0 0.5 3.0
H -0.3 1.9 1.7
H 0.7 0.5 1.5
H -2.2 0.1 0.5
H -0.3 1.9 -0.7
H -0.9 0.0 -2.8
H 1.6 0.9 -2.7
H 1.4 -0.8 -3.2
H 2.5 -1.4 -1.1
H 2.1 0.2 -0.4
H -0.1 -1.7 0.8
H -0.4 -2.4 -1.3

Product (Å), at -8.9 kcal/mol:
C -1.5 0.9 2.8
C -1.0 1.3 1.4
C -1.8 0.8 0.3
N -2.3 1.5 -0.7
N 0.6 -0.3 -1.5
C 1.9 -0.5 -2.1
C 2.5 -1.7 -1.3
Si 0.7 -1.8 -0.6
H -0.9 1.3 3.6
H -1.7 -0.1 2.8
H -2.5 1.4 2.9
H -0.9 2.4 1.3
H 0.0 0.9 1.3
H -2.0 -0.2 0.3
H -2.0 2.5 -0.6
H -0.1 0.2 -1.9
H 2.5 0.4 -2.1
H 1.8 -0.7 -3.2
H 2.8 -2.5 -1.9
H 3.2 -1.3 -0.6
H 0.5 -1.7 0.9
H -0.1 -2.9 -1.1

Bond lengths, start to saddle to product (Å; atoms in order): C3–Si8 1.90, 2.21, 3.73; N4–N5 1.43, 1.99, 3.48; N5–Si8 2.72, 1.90, 1.71